Easiest reactions found, calculated (gas phase, electronic energies; relative to separate molecules; machine-learned potential)

# C#CC=O.C=C/C=C/OC
- COC1C=CCC(C=O)=C1: ΔE = -260 ± 2 kJ/mol, activation energy 79 ± 2 kJ/mol
- C=C[C@H]1C=C=CO[C@@H]1OC: ΔE = -13 ± 2 kJ/mol, activation energy 127 ± 2 kJ/mol

# CS.Fc1ccc(-c2ccco2)cc1
- CSC1(c2ccc(F)cc2)C=CCO1: ΔE = -4 ± 4 kJ/mol, activation energy 154 ± 4 kJ/mol
- CSC1C=C(F)C=C/C1=C1/CC=CO1: ΔE = 87 ± 4 kJ/mol, activation energy 196 ± 4 kJ/mol
- CS[C@H]1C=CO[C@@H]1c1ccc(F)cc1: ΔE = -9 ± 4 kJ/mol, activation energy 209 ± 4 kJ/mol
- CSC1CC(c2ccco2)=CC=C1F: ΔE = 35 ± 4 kJ/mol, activation energy 227 ± 4 kJ/mol
- CSC1(c2ccco2)C=CC(F)=CC1: ΔE = 65 ± 4 kJ/mol, activation energy 237 ± 9 kJ/mol
- Fc1ccc(C2(CS)C=CCO2)cc1: ΔE = -3 ± 4 kJ/mol, activation energy 258 ± 4 kJ/mol